Calculated reactions, lowest barriers found (gas phase, electronic energies; products apart)

C1=CCCCSN=1

| product | barrier (kcal/mol) | reaction energy (kcal/mol) | kind |
|---|---|---|---|
| N#CC1CCCS1 | 18.9 ± 2.1 | -47.5 ± 0.5 | [1,3] shift of a group |
| C=S.N#CC1CC1 | 60.2 ± 0.6 | 1.6 ± 0.5 |  |
| C=CC/C=C/N=S | 65.0 ± 0.5 | 9.1 ± 2.1 |  |